Calculated reactions (electronic energies, gas phase; closed-shell steps only)

CC(C)C(C)NN
→ CC(=N)C(C)C.N: activation energy 74.7 ± 0.5 kcal/mol
→ C.CC(C)/C=N/N: activation energy 83.8 ± 2.1 kcal/mol
→ C/C=N\N.CCC: activation energy 99.1 ± 0.5 kcal/mol

C/N=N\C#CC(C)=C=O
→ C=NN=C=C=C(C)C=O: activation energy 42.2 ± 0.7 kcal/mol
→ C=NN=C=CC(C)=C=O: activation energy 46.5 ± 0.6 kcal/mol

C=C(C)CC(O)(OC)c1ccco1
→ C=C(C)CC(=O)c1ccco1.CO: activation energy 45.2 ± 0.5 kcal/mol
→ C=C(C)C/C(O)=C1/CC=CO1.C=O: activation energy 59.3 ± 0.5 kcal/mol
→ CO[C@]1(c2ccco2)C[C@@H](C)CO1: activation energy 85.4 ± 0.5 kcal/mol

C=C(C)/C(CON)=C(/N)CC
→ C=C(C)/C(C=O)=C(/N)CC.N: activation energy 65.7 ± 0.8 kcal/mol